Calculated reaction path (electronic energies, gas phase; ±0.6 kcal/mol)

CC/N=C(\C)C1CO1 → CC/N=C(\C)C(C)=O

Reactant (Å):
C -1.054 0.243 2.308
C -0.836 -0.944 1.381
N 0.310 -0.676 0.526
C 0.117 -0.301 -0.675
C -1.207 -0.126 -1.378
C 1.317 0.017 -1.508
C 2.489 0.638 -0.915
O 1.558 1.423 -1.678
H -1.857 0.037 3.015
H -1.320 1.132 1.736
H -0.144 0.457 2.863
H -0.594 -1.827 1.971
H -1.748 -1.162 0.822
H -1.595 -1.092 -1.705
H -1.076 0.502 -2.256
H -1.953 0.334 -0.733
H 1.424 -0.555 -2.424
H 2.481 0.825 0.150
H 3.457 0.509 -1.380

Transition state (Å), 61 kcal/mol above it:
C -1.050 0.082 2.383
C -0.858 -0.939 1.273
N 0.279 -0.554 0.450
C 0.095 -0.086 -0.705
C -1.203 0.117 -1.435
C 1.386 0.280 -1.496
C 2.598 0.388 -0.688
O 1.181 1.272 -2.358
H -1.852 -0.225 3.052
H -1.303 1.056 1.966
H -0.134 0.189 2.960
H -0.623 -1.911 1.707
H -1.779 -1.047 0.695
H -1.697 -0.841 -1.600
H -1.018 0.599 -2.390
H -1.876 0.741 -0.849
H 1.554 -0.698 -2.035
H 2.584 0.271 0.385
H 3.487 0.739 -1.193

Product (Å), at -32 kcal/mol:
C -1.128 -0.111 2.309
C -0.861 -1.066 1.155
N 0.257 -0.571 0.370
C 0.023 0.049 -0.720
C -1.319 0.327 -1.339
C 1.240 0.555 -1.465
C 2.593 0.247 -0.888
O 1.101 1.182 -2.494
H -1.915 -0.500 2.952
H -1.437 0.865 1.937
H -0.226 0.024 2.904
H -0.569 -2.039 1.549
H -1.767 -1.202 0.560
H -1.776 -0.599 -1.688
H -1.200 0.993 -2.187
H -1.994 0.780 -0.615
H 2.728 -0.829 -0.810
H 2.670 0.645 0.122
H 3.350 0.683 -1.532

Bond lengths, start to saddle to product (Å; atoms in order): C6-H17 1.09, 1.13, 2.14; C7-O8 1.44, 2.36, 2.38; C7-H17 2.20, 2.02, 1.09


C=C(B1CN1N)C(C)N → C=[B-](N=[NH2+])C(=C)C(C)N (ring opening)

Reactant (Å):
C 0.327 -0.727 1.838
C 0.288 -0.418 0.533
B -0.981 0.228 -0.055
C -1.853 0.812 -1.254
N -2.232 0.664 0.155
N -3.371 0.883 0.938
C 1.448 -0.680 -0.400
C 2.113 0.633 -0.792
N 2.447 -1.545 0.222
H 1.199 -1.184 2.286
H -0.519 -0.513 2.478
H -1.723 1.831 -1.615
H -2.348 0.152 -1.963
H -3.627 1.860 0.838
H -4.129 0.343 0.532
H 1.027 -1.123 -1.313
H 2.528 1.112 0.094
H 2.920 0.457 -1.506
H 1.392 1.306 -1.255
H 2.051 -2.457 0.410
H 3.220 -1.683 -0.415

Transition state (Å), 22 kcal/mol above it:
C 0.345 -0.610 1.860
C 0.257 -0.364 0.543
B -1.071 0.202 -0.005
C -1.650 0.747 -1.284
N -2.082 0.940 0.640
N -3.391 0.642 0.840
C 1.386 -0.651 -0.416
C 2.042 0.655 -0.854
N 2.407 -1.498 0.197
H 1.234 -1.036 2.304
H -0.485 -0.369 2.513
H -1.156 1.552 -1.819
H -2.671 0.579 -1.591
H -3.965 1.472 0.833
H -3.767 -0.072 0.225
H 0.942 -1.113 -1.308
H 2.478 1.152 0.012
H 2.831 0.464 -1.583
H 1.313 1.320 -1.313
H 2.019 -2.406 0.422
H 3.160 -1.654 -0.459

Product (Å), at 10 kcal/mol:
C 0.383 -0.493 1.901
C 0.207 -0.272 0.588
B -1.173 0.218 0.033
C -1.558 0.424 -1.388
N -2.161 0.727 0.975
N -3.384 0.491 0.708
C 1.334 -0.498 -0.396
C 1.944 0.833 -0.823
N 2.397 -1.324 0.180
H 1.332 -0.829 2.297
H -0.422 -0.319 2.601
H -0.868 0.297 -2.214
H -2.460 0.961 -1.669
H -4.098 1.004 1.205
H -3.638 -0.081 -0.099
H 0.897 -0.968 -1.287
H 2.392 1.318 0.043
H 2.719 0.678 -1.576
H 1.186 1.492 -1.242
H 2.032 -2.233 0.430
H 3.121 -1.475 -0.511

Changing bonds at start, saddle and product (Å; atoms numbered as listed): C4-N5 1.47, 1.98, 2.46